[3,3] sigmatropic shift, calculated (gas phase, electronic energies; closed-shell steps only)

(barrier, reaction energy; kcal/mol)
- C=C=C(C)SC(=C)CC → CC#CCCC(=S)CC: 24.8 ± 0.6, -6.1 ± 0.6
- C=C1OOC(C)=C1O → CC(=O)C1(O)CC1=O: 9.1 ± 2.0, -40.5 ± 0.4
- C#CC(C)C(=C=O)C=O → CC=C=COC#CC=O: 60.6 ± 0.4, 46.9 ± 0.4
- CCN1C(=S)SNCC1N=O → CC/N=C1/SNC/C=N/OS1: 62.1 ± 0.8, 34.2 ± 0.8
- OC1(SC#CCF)C(=S)C1=S → OC1=C(SC(=C=S)CF)C1=S: 9.4 ± 0.8, -32.2 ± 0.8
- C=C(O)CS/C=C(\C)O → C=C(O)CC(C)(O)C=S: 27.9 ± 0.6, -1.5 ± 0.6